[R]C=CO with nitrone ([3+2] cycloaddition): computed barriers against R (electronic energies, gas phase; relative to separate molecules; lowest routes found; machine-learned potential, ±3 kJ/mol)

R = hydroxy: C=[N+](C)[O-].O/C=C/O → CN1C[C@@H](O)[C@H](O)O1

barrier, reaction energy (kJ/mol)
R = acetyl, 47, -109
R = hydroxy, 54, -165
R = dimethylamino, 59, -144
R = cyano, 70, -95
R = hydroxymethyl, 80, -136